Calculated reactions, lowest barriers found (gas phase, electronic energies; relative to separate molecules; products apart, ions in contact; from a machine-learned potential)

product, barrier, reaction energy (kcal/mol)

Start: CO/C(O)=C\CBr
C=CC(O)(Br)OC	22.4 ± 0.5	+1.1 ± 0.5
CO.O=C=CCBr	42.8 ± 0.5	+15.9 ± 0.5
COC(=O)CCBr	46.5 ± 0.5	-26.5 ± 0.5
CC(CBr)C(=O)O	56.1 ± 2.1	-37.3 ± 0.5


Start: BrP1CCNC1.CC(=O)C(C)=O
CC(=O)C(C)(O)N1CCP(Br)C1	26.9 ± 0.8	-15.0 ± 0.8
CC(=O)N1CCP(Br)C1.CC=O	58.7 ± 0.8	-10.8 ± 0.8
C.CC(=O)C(=O)N1CCP(Br)C1	59.7 ± 0.8	-15.3 ± 0.8
CC(=O)CCP(Br)CNC(C)=O	99.6 ± 2.2	-29.2 ± 0.8


Start: CN/C(C)=N/C(C)F
C/N=C(\C)NC(C)F	43.0 ± 0.6	+1.4 ± 0.6
C=C/N=C(\C)NC.F	44.2 ± 0.6	+16.7 ± 0.6
C=C([N-]C(C)F)[NH2+]C	74.4 ± 0.6	+45.5 ± 0.6
C.C=C(/N=C\F)NC	83.1 ± 0.6	+29.4 ± 0.6
C.CN=C=NC(C)F	95.7 ± 0.6	+22.6 ± 0.6


Start: CNC(C)(Cl)C(C)C
C/[NH+]=C(\C)C(C)C.[Cl-]	14.9 ± 0.6	+4.0 ± 0.6
C/[NH+]=C(/C)C(C)C.[Cl-]	15.5 ± 0.6	+4.3 ± 0.6
C=C(NC)C(C)C.Cl	21.0 ± 0.6	+19.9 ± 0.6


Start: N[C@@]1(S)CCC[C@H]1O
[NH3+][C@@]1([S-])CCC[C@H]1O	26.7 ± 0.6	+14.8 ± 0.6


Start: C#CC(=N)F.N=COCBr
[NH-]C(F)=C=C/[NH+]=C/OCBr	28.8 ± 0.7	+23.1 ± 0.7
N=CNC(F)=C=COCBr	70.9 ± 0.7	-8.0 ± 0.7